Computed reactions, easiest found (electronic energies, gas phase; closed-shell steps only; from a machine-learned potential)

Reactions of FC(F)C1=NNCC1

| product | barrier (kJ/mol) | reaction energy (kJ/mol) | kind |
|---|---|---|---|
| FC(F)C1C[CH-][NH+]=N1 | 243 ± 2 | 96 ± 2 | hydrogen shift |
| FC(F)C1=CC[NH2+][N-]1 | 255 ± 2 | 167 ± 2 | hydrogen shift |
| FC(F)=C1CCNN1 | 346 ± 2 | 90 ± 2 | [1,3] hydrogen shift |
| C=CC(N=N)C(F)F | 352 ± 2 | 108 ± 2 |  |
| FC(F)C1CCN=N1 | 471 ± 9 | 10 ± 2 | [1,3] hydrogen shift |

Reactions of C=CC1=C(C)N=CCC1(C)[SiH3]

| product | barrier (kJ/mol) | reaction energy (kJ/mol) | kind |
|---|---|---|---|
| C=C[C@@]12[SiH2][C@]1(C)CCN=C2C | 155 ± 3 | 35 ± 4 |  |
| C/C=C1/C(C)=[N+]=CCC1(C)[SiH2-] | 213 ± 9 | 174 ± 9 | [1,5] hydrogen shift |
| C=C[C@@H]1C(C)=N[C@@H]2C[C@@]1(C)[SiH2]2 | 233 ± 3 | 3 ± 3 |  |